[1,5] shift of a group: 12 computed examples (electronic energies, gas phase; closed-shell steps only)

barrier in kJ/mol
O=C(Cl)/C(P)=C1/C[SiH2]1 → C=C1[SiH2]OC(Cl)=C1P: 53 ± 2
CC1=NN2COC(=N1)C2 → CC1=NC2(CN=N1)CO2: 72 ± 3
C=CC(=C\C(O)[SiH3])/N=N/CS → O/C=C/C(=C\C[SiH3])/N=N/CS: 96 ± 3
C=C/C(=C1/CP1)C(C)N[SiH3] → C=C1PCC=C1C(C)N[SiH3]: 113 ± 3
C/C(=C/C(=N)N)NCl → CC(=N)/C=C(/N)NCl: 177 ± 9
CC1(F)C=CC=C1Cl → CC1C=CC(Cl)=C1F: 201 ± 2
CC1(F)C=CC=C1Cl → CC1=CC=CC1(F)Cl: 204 ± 2
CO/C=C\C(N)=C/N → CC(N)/C(N)=C\C=O: 209 ± 9
CO/C([SiH3])=C\C=C(\N)N=C=O → CC(N)(/C=C\C(=O)[SiH3])N=C=O: 234 ± 3
C=C1N=C[C@]12O[C@H]2C → CC1CC2=NC=C2O1: 291 ± 3
C=C1N=C[C@]12O[C@H]2C → CC1OCC2=NC=C21: 306 ± 9
c1coc(C2=NOCC2)c1 → C1=NOCCC2C=CC=1O2: 476 ± 3